Computed reactions, easiest found (electronic energies, gas phase; reactants and products apart; closed-shell steps only; from a machine-learned potential)

CCC1(F)NNC1=O

| product | reaction energy (kJ/mol) | barrier (kJ/mol) |
|---|---|---|
| CCC(=N)F.N=C=O | -120 ± 2 | 188 ± 2 |
| CCC1=NNC1=O.F | 60 ± 2 | 230 ± 2 |
| C/C=C1/NNC1=O.F | 61 ± 2 | 251 ± 2 |
| CCC1(F)NN=C1O | 53 ± 2 | 279 ± 2 |

C=C(N)N1OO1.CBC(C)=N

| product | reaction energy (kJ/mol) | barrier (kJ/mol) |
|---|---|---|
| C[BH-]1[NH2+]C1(C)CC(=N)N1OO1 | -131 ± 3 | 63 ± 3 |

CN(C)C1(N=S)CC[SiH2]O1

| product | reaction energy (kJ/mol) | barrier (kJ/mol) |
|---|---|---|
| C=NC.S/N=C1/CC[SiH2]O1 | -23 ± 9 | 88 ± 9 |
| CN(C)C(=O)N1CC[SiH2]S1 | -123 ± 9 | 113 ± 9 |
| CN(C)S/N=C1/CC[SiH2]O1 | -95 ± 9 | 144 ± 9 |